Computed reactions and their energies (gas phase, electronic energies; products apart; closed-shell steps only; machine-learned potential, ±1.8 kJ/mol)

Reactant: CC(C=O)NO
Product: CC=N.O=CO
Reaction energy: -147 kJ/mol

Reactant: CC(C=O)NO
Product: C[C@H]1NO[C@H]1O
Reaction energy: +45 kJ/mol

Reactant: CC(C=O)NO
Product: CC(=N)C=O.O
Reaction energy: -121 kJ/mol

Reactant: CC(C=O)NO
Product: C[C@H]1[C@H](O)N1O
Reaction energy: +68 kJ/mol